Calculated reaction path (electronic energies, gas phase; ±0.6 kcal/mol)

CC#CC(S)[SiH2]C → C/C=C1/SC1[SiH2]C

Start (Å)
C 1.69 0.14 -2.64
C 1.07 0.49 -1.36
C 0.56 0.79 -0.31
C -0.06 1.10 0.97
S -1.66 1.96 0.79
Si -0.36 -0.51 1.92
C -1.37 -1.69 0.90
H 2.69 -0.25 -2.48
H 1.10 -0.63 -3.14
H 1.75 1.01 -3.29
H 0.60 1.73 1.57
H -1.25 2.88 -0.09
H -1.05 -0.17 3.18
H 0.97 -1.07 2.24
H -1.54 -2.62 1.43
H -0.85 -1.92 -0.03
H -2.33 -1.25 0.65

Saddle point (Å), 57.0 kcal/mol above the start
C 1.23 0.58 -2.77
C 0.80 0.81 -1.39
C 0.74 0.74 -0.14
C 0.25 0.94 1.16
S -1.35 1.82 0.69
Si -0.28 -0.62 2.10
C -1.37 -1.69 1.04
H 2.25 0.19 -2.79
H 0.57 -0.13 -3.26
H 1.21 1.52 -3.33
H 0.90 1.60 1.74
H -0.22 1.45 -1.03
H -0.94 -0.14 3.32
H 0.94 -1.37 2.49
H -1.62 -2.60 1.58
H -0.85 -1.97 0.12
H -2.28 -1.16 0.78

Product (Å), -9.0 kcal/mol from the start
C 1.17 0.46 -2.08
C 0.00 1.20 -1.51
C -0.20 1.32 -0.20
C 0.29 0.97 1.12
S -1.28 1.97 0.99
Si 0.05 -0.76 1.78
C -1.28 -1.63 0.83
H 1.82 0.08 -1.29
H 0.85 -0.38 -2.69
H 1.76 1.11 -2.73
H 1.12 1.57 1.49
H -0.71 1.65 -2.19
H -0.28 -0.67 3.22
H 1.34 -1.48 1.65
H -1.49 -2.61 1.26
H -0.99 -1.77 -0.21
H -2.21 -1.05 0.85

Bond lengths, start to saddle to product (Å; atoms in order): S5–H12 1.34, 2.09, 3.25; C2–H12 3.57, 1.27, 1.08; C3–S5 2.74, 2.50, 1.74


C=Cc1ccccc1.C=[NH2+] → C=[NH+]C(C)c1ccccc1 (addition)

Start (Å)
C -0.45 -1.91 -0.63
C 0.41 -2.80 -0.10
C -0.81 -0.61 -0.04
C -0.56 -0.29 1.30
C -0.85 0.98 1.78
C -1.38 1.95 0.94
C -1.66 1.64 -0.39
C -1.38 0.36 -0.87
H -0.91 -2.14 -1.58
H 0.62 -3.73 -0.60
H 0.89 -2.63 0.86
H -0.18 -1.05 1.97
H -0.66 1.21 2.82
H -1.61 2.94 1.32
H -2.09 2.38 -1.04
H -1.60 0.12 -1.91
C 1.94 1.13 -0.48
N 2.21 -0.07 -0.80
H 0.93 1.38 -0.16
H 2.72 1.88 -0.52
H 3.15 -0.33 -1.09
H 1.50 -0.81 -0.76

Saddle point (Å), 21.2 kcal/mol above the start
C -0.54 -1.45 -0.62
C 0.43 -2.38 -0.22
C -0.94 -0.28 0.08
C -0.46 0.02 1.38
C -0.81 1.21 1.98
C -1.63 2.11 1.30
C -2.13 1.83 0.03
C -1.78 0.64 -0.58
H -0.95 -1.55 -1.62
H 0.48 -3.29 -0.80
H 0.61 -2.50 0.84
H 0.17 -0.69 1.90
H -0.44 1.45 2.96
H -1.90 3.05 1.78
H -2.77 2.53 -0.47
H -2.15 0.40 -1.57
C 2.53 0.29 -1.42
N 2.64 -0.73 -0.68
H 1.60 0.45 -1.96
H 3.32 1.02 -1.55
H 3.54 -0.81 -0.21
H 1.41 -1.70 -0.52

Product (Å), -15.2 kcal/mol from the start
C 0.35 -0.90 -0.79
C 0.64 -2.29 -0.26
C -0.39 0.02 0.15
C -0.02 0.12 1.49
C -0.70 1.00 2.33
C -1.75 1.77 1.83
C -2.12 1.66 0.50
C -1.44 0.79 -0.35
H -0.19 -0.97 -1.74
H -0.30 -2.78 -0.02
H 1.24 -2.26 0.65
H 0.78 -0.49 1.90
H -0.41 1.08 3.37
H -2.28 2.44 2.49
H -2.94 2.25 0.11
H -1.73 0.71 -1.38
C 2.03 0.12 -2.28
N 1.65 -0.25 -1.12
H 1.39 -0.07 -3.13
H 2.99 0.61 -2.40
H 2.25 -0.05 -0.33
H 1.17 -2.90 -0.99

Changing bonds at start, saddle and product (Å; atoms numbered as listed): N18–H22 1.03, 1.57, 2.70; C1–N18 3.25, 3.27, 1.49; C2–H22 2.36, 1.23, 1.09